Calculated reactions, lowest barriers found (gas phase, electronic energies; relative to separate molecules; ±3 kJ/mol)

product, barrier, reaction energy (kJ/mol)

C=C[SiH](C)C.NC(=S)CO
C[SiH](C)CCSC(=N)CO	114	-55
C[SiH](C)CCOCC(N)=S	208	-75
CC(NC(=S)CO)[SiH](C)C	250	-86
C[SiH](C)CCNC(=S)CO	268	-93
C=C[Si@@H](C)S[C@](C)(N)CO	292	-84